Calculated reaction energies (electronic energies, gas phase; reactants and products apart; closed-shell steps only; from a machine-learned potential)

C/N=C(\O)F.CC(C)=NCN
1. C=NC(O)(F)C(C)(C)NCN; energy change -0.45 ± 0.03 eV  (addition)
CN(S)C(O)=S.N#C/N=C/CCl
1. CN(S)[C@]1(O)N=C=N[C@@H](CCl)S1; energy change +0.74 ± 0.04 eV  ([4+2] cycloaddition)
2. CN(SC(CCl)N=C=N)C(O)=S; energy change -1.00 ± 0.04 eV  (addition)
3. CN(S)[C@]1(O)SN=C=N[C@@H]1CCl; energy change +1.16 ± 0.04 eV  ([4+2] cycloaddition)
C#CC1=C(C)NCCN1
1. C=C=C1NCCNC1=C; energy change +0.24 ± 0.03 eV  ([1,5] hydrogen shift)
2. C#CC(=N)C(C)=N.C=C; energy change +1.30 ± 0.03 eV  (retro-[4+2] cycloaddition)
NO/C=C\F.O=C1C=NP1
1. NOCC(F)P1N=CC1=O; energy change -1.54 ± 0.03 eV  (addition)
2. NO[C@H]1C=NPC(=O)[C@H]1F; energy change -1.95 ± 0.03 eV
3. NO[C@H]1OC2=CN(P2)[C@H]1F; energy change +2.14 ± 0.03 eV  ([4+2] cycloaddition)
NC(O)(Cl)C#CCl
1. Cl.NC(=O)C#CCl; energy change -0.34 ± 0.02 eV  (loss of hydrogen chloride)
2. Cl.N=C(O)C#CCl; energy change +0.14 ± 0.02 eV  (loss of hydrogen chloride)
3. N.O=C(Cl)C#CCl; energy change +0.22 ± 0.02 eV  (loss of ammonia)
4. N=C(Cl)C#CCl.O; energy change +0.49 ± 0.02 eV  (loss of water)
CSC(O)/N=C(\C)CCBr
1. C=S.CC(CCBr)/N=C/O; energy change +0.85 ± 0.03 eV
2. C/C(CCBr)=N\C=O.CS; energy change +0.33 ± 0.03 eV  (loss of methanethiol)
3. C=C(CCBr)/N=C/SC.O; energy change +0.45 ± 0.03 eV  (loss of water)
4. C=C(CCBr)/N=C\SC.O; energy change +0.56 ± 0.03 eV  (loss of water)
C=C(S)C(O)CC
1. CCC(O)C(C)=S; energy change -0.30 ± 0.02 eV  ([1,3] hydrogen shift)
2. C/C(S)=C/O.C=C; energy change +0.92 ± 0.02 eV  (loss of ethylene)
3. C=C(S)/C=C\C.O; energy change +0.53 ± 0.02 eV  (loss of water)
4. C=CS.CCC=O; energy change +0.69 ± 0.02 eV
5. C=C(S)C=O.CC; energy change +0.43 ± 0.02 eV  (loss of ethane)
6. O[C@H]1CCC[C@@H]1S; energy change -0.64 ± 0.02 eV
C=C=C(N)N=C.CC(=O)C(O)O
1. C=C1C(N)=NCOC1(C)C(O)O; energy change -2.29 ± 0.04 eV  ([4+2] cycloaddition)
2. C=C(CC(=O)C(O)O)/C(N)=N\C; energy change -1.98 ± 0.04 eV  (addition)
COC[C+](C)C
1. C/[O+]=C/C(C)C; energy change -0.79 ± 0.01 eV  ([1,2] hydrogen shift)
2. C=[O+]CC(C)C; energy change -0.24 ± 0.01 eV  ([1,4] hydrogen shift)
3. CC1C[O+](C)C1; energy change -0.14 ± 0.01 eV
C=COC(CNC)/C(Cl)=N\C
1. CNC/C=C(\Cl)N(C)CC=O; energy change -0.17 ± 0.03 eV  ([3,3] sigmatropic shift)
2. C=COC/C(Cl)=N\C.C=NC; energy change +1.05 ± 0.03 eV
CC1CSC1=S
1. C=CC.S=C=S; energy change +0.21 ± 0.02 eV  (retro-[2+2] cycloaddition)
2. CC1=C(S)SC1; energy change +0.52 ± 0.02 eV
3. CC(=C=S)CS; energy change +0.70 ± 0.02 eV
4. CC(C=S)C=S; energy change +0.75 ± 0.02 eV
5. C[C@]12SC[C@H]1S2; energy change +0.57 ± 0.02 eV
C/N=C(\S)[C@H]1[OH+][BH2-][C@H](C)[C@@H]1C
1. CNC(=S)[C@H]1[OH+][BH2-][C@H](C)[C@@H]1C; energy change -0.50 ± 0.03 eV
2. CCC(C)[BH2-]/[O+]=C\C(S)=N\C; energy change +1.02 ± 0.03 eV